Addition: 10 computed examples (electronic energies, gas phase; relative to separate molecules; closed-shell steps only; machine-learned potential)

(barrier, reaction energy; kcal/mol)
Cl.N#Cc1ccc(C2=CC2)cc1 | N#CC1=CC/C(=C2/CC2Cl)C=C1 | 42.6 ± 0.8 | +2.1 ± 0.8
O=C(O)C1=CC1.O=[O+][O-] | O=C(O)C1=CC1OOO | 21.8 ± 2.0 | -48.3 ± 0.4
C#CC1CCC1.C=NC(=O)N=N | C#C[C@H]1CC[C@H]1O/C(N=N)=N\C | 64.4 ± 0.9 | -7.2 ± 0.8
O=CC1=CC1.[SiH4] | O/C=C1/CC1[SiH3] | 39.0 ± 0.5 | -39.7 ± 0.4
C=CC1=CC1.[SiH4] | C/C=C1\CC1[SiH3] | 47.6 ± 0.4 | -44.6 ± 0.4
C=C(C)C1=CC1.C=P | C=C(C)C1(PC)C=C1 | 18.6 ± 0.6 | -23.1 ± 0.6
CN(C)C.[SiH3]C1=CC1 | CN(C)CC1([SiH3])CC1 | 77.5 ± 0.6 | -47.1 ± 0.6
CN.CS(=O)(=O)C1=CC1 | CS(=O)(=O)[C@H]1C[C@@H]1CN | 51.5 ± 0.6 | -59.0 ± 0.6
C=CCC1=CC1.F | C=CCC1(F)CC1 | 38.5 ± 0.5 | -37.3 ± 0.5
C=CO.ClC1=CC1 | O=CCC1(Cl)CC1 | 17.8 ± 0.5 | -59.7 ± 0.5